Calculated reactions, lowest barriers found (gas phase, electronic energies; reactants and products apart; closed-shell steps only; machine-learned potential)

Reactions of O=C(Cl)C1=CCC=N1

| product | barrier (kJ/mol) | reaction energy (kJ/mol) | kind |
|---|---|---|---|
| O=C(Cl)C1=NCC=C1 | 110 ± 2 | -3 ± 2 | [1,5] hydrogen shift |
| O=C(Cl)C1=NC=CC1 | 113 ± 2 | 0 ± 2 | [1,5] hydrogen shift |

Reactions of C=CC(=O)CBC

| product | barrier (kJ/mol) | reaction energy (kJ/mol) | kind |
|---|---|---|---|
| CB1CC(=O)C1C | 91 ± 2 | -17 ± 2 |  |
| C=C/C(O)=C/BC | 197 ± 2 | -1 ± 2 | [1,3] hydrogen shift |
| CB/C=C\C(C)=O | 209 ± 2 | 2 ± 2 |  |
| C=C=C(O)CBC | 291 ± 2 | 112 ± 2 | [1,3] hydrogen shift |

Reactions of CCC[C@](C)(N)[C@H](C)CO[SiH3]

| product | barrier (kJ/mol) | reaction energy (kJ/mol) | kind |
|---|---|---|---|
| CCC[C@](C)(N)[C@H](C)C[SiH2]O | 370 ± 4 | -87 ± 3 |  |
| CCCC(C)=N.CCCO[SiH3] | 427 ± 3 | 56 ± 3 |  |
| C.C[C@]1(N)CCC[C@@H]1CO[SiH3] | 500 ± 9 | 8 ± 3 | loss of methane |

Reactions of C1CONCO1.CC(N)(F)CCl

| product | barrier (kJ/mol) | reaction energy (kJ/mol) | kind |
|---|---|---|---|
| C[C@](N)(F)[C@H](Cl)NCOCCO | 259 ± 9 | -176 ± 4 |  |

Reactions of NC1(SS)NCC=NO1

| product | barrier (kJ/mol) | reaction energy (kJ/mol) | kind |
|---|---|---|---|
| N=C1NCC=NO1.SS | 95 ± 3 | 42 ± 3 |  |
| N=C1CNC(N)(SS)O1 | 306 ± 4 | -180 ± 3 |  |

Reactions of CCC1CC(=S)O1

| product | barrier (kJ/mol) | reaction energy (kJ/mol) | kind |
|---|---|---|---|
| C=CCC.O=C=S | 162 ± 2 | -57 ± 2 | retro-[2+2] cycloaddition |
| C=C=S.CCC=O | 221 ± 2 | 105 ± 2 | retro-[2+2] cycloaddition |
| CCC1C=C(S)O1 | 300 ± 2 | 92 ± 2 |  |

Reactions of C=NC(Cl)C(=O)C=O

| product | barrier (kJ/mol) | reaction energy (kJ/mol) | kind |
|---|---|---|---|
| O=C=COC/N=C\Cl | 212 ± 3 | 94 ± 2 | [3,3] sigmatropic shift |
| O=C=COC/N=C/Cl | 219 ± 2 | 94 ± 2 | [3,3] sigmatropic shift |
| O=C=C1OCNC1Cl | 236 ± 3 | 44 ± 2 |  |
| O=CC1OCN=C1Cl | 250 ± 2 | -33 ± 2 |  |
| C=[NH+]/C(Cl)=C(/[O-])C=O | 254 ± 9 | 34 ± 3 |  |
| C=NC(Cl)[C]O.[C-]#[O+] | 263 ± 2 | 203 ± 2 | loss of carbon monoxide |
| O=C1COCN=C1Cl | 289 ± 2 | -44 ± 2 |  |

Reactions of C[C@H]1CCC2=N[C@@H]21

| product | barrier (kJ/mol) | reaction energy (kJ/mol) | kind |
|---|---|---|---|
| CC1[CH-][N+]#CCC1 | 148 ± 9 | 42 ± 2 | ring opening |
| [C-]#[N+][C@H]1CC[C@@H]1C | 211 ± 2 | -83 ± 2 |  |
| C=C1C=N1.C=CC | 232 ± 2 | 141 ± 2 | retro-[4+2] cycloaddition |
| CC1C=NC=CC1 | 297 ± 2 | -168 ± 2 |  |

Reactions of C=CCC(CN)CO

| product | barrier (kJ/mol) | reaction energy (kJ/mol) | kind |
|---|---|---|---|
| C[C@H]1C[C@H](CN)CO1 | 223 ± 2 | -56 ± 2 |  |
| C[C@H]1C[C@H](CO)CN1 | 241 ± 2 | -66 ± 2 |  |
| C[C@H]1C[C@@H](CN)CO1 | 245 ± 2 | -58 ± 2 |  |
| OCC1CCCNC1 | 253 ± 2 | -69 ± 2 |  |
| C=CC.NC/C=C\O | 254 ± 2 | 59 ± 2 | loss of propene |
| C=CCC(=C)CO.N | 290 ± 2 | 53 ± 2 | loss of ammonia |
| C=CCC(=C)CN.O | 301 ± 2 | 41 ± 2 | loss of water |
| C=CCCCN.C=O | 390 ± 2 | 80 ± 2 | loss of formaldehyde |
| C=CCCCO.C=N | 434 ± 2 | 91 ± 2 |  |

Reactions of CC1=C=NSCO1

| product | barrier (kJ/mol) | reaction energy (kJ/mol) | kind |
|---|---|---|---|
| C=O.CC#CN=S | 168 ± 2 | 116 ± 9 | retro-[4+2] cycloaddition |

Reactions of C[C@H]1CC(C)(C)[C@](C)(Cl)C1

| product | barrier (kJ/mol) | reaction energy (kJ/mol) | kind |
|---|---|---|---|
| CC1=CC(C)CC1(C)C.Cl | 190 ± 3 | 69 ± 3 | loss of hydrogen chloride |
| C=C1CC(C)CC1(C)C.Cl | 191 ± 3 | 83 ± 3 | loss of hydrogen chloride |
| C=CCC(C)(C)C(C)(C)Cl | 407 ± 9 | 84 ± 3 |  |
| C=C(Cl)C(C)(C)CC(C)C | 488 ± 3 | 86 ± 3 |  |

Reactions of C#CCOC

| product | barrier (kJ/mol) | reaction energy (kJ/mol) | kind |
|---|---|---|---|
| C=C=C.C=O | 204 ± 1 | 26 ± 1 | loss of formaldehyde |
| C=C=COC | 291 ± 1 | -15 ± 1 | [1,3] shift of a group |
| COC1=CC1 | 374 ± 8 | 64 ± 1 |  |
| C.C#CC=O | 375 ± 8 | 4 ± 1 | loss of methane |